Easiest reactions found, calculated (electronic energies, gas phase; products apart; closed-shell steps only; from a machine-learned potential)

reaction, reaction energy, barrier (kJ/mol)
C=C=C(CN)CCOCCC >> C=CC1(CCOCCC)CN1  -1 ± 3  248 ± 9
C=C=C(CN)CCOCCC >> C=C=C(C=C)CN.CCCO  64 ± 3  291 ± 3
C[C@]1(O)/C(=N/C=S)[C@H]2C[C@H]21 >> C[C@]1(O)C2=CC[C@@H]1SC=N2  -20 ± 3  142 ± 3
C[C@]1(O)/C(=N/C=S)[C@H]2C[C@H]21 >> C/C(O)=C/CC=C=NC=S  7 ± 3  145 ± 3
C[C@]1(O)/C(=N/C=S)[C@H]2C[C@H]21 >> CC1(O)CCC=C1N=C=S  -191 ± 3  267 ± 3
C[C@]1(O)/C(=N/C=S)[C@H]2C[C@H]21 >> C[C@@H]1C=C(N=C=S)[C@]1(C)O  -96 ± 3  291 ± 3
C[C@]1(O)/C(=N/C=S)[C@H]2C[C@H]21 >> CC(=O)/C(=N/C=S)C1CC1  -59 ± 3  314 ± 3
CC1=C(C2=CC2)CO1 >> C=C(C(C)=O)C1=CC1  -98 ± 1  118 ± 1
CC1=C(C2=CC2)CO1 >> C=C1OCC1=C1CC1  -47 ± 1  177 ± 1
CC1=C(C2=CC2)CO1 >> CC1OCC1=C1C=C1  56 ± 1  292 ± 2